Isomers by computed energy, kJ/mol (gas phase, electronic energies; best shapes found; from a machine-learned potential, ±3 kJ/mol)

| isomer | energy |
|---|---|
| N/C=C(/SSN)C(=O)C(=O)Br | 0 |
| NSSC1=CNC(O)(Br)C1=O | 3 |
| N[C@H]1NSS[C@@H]1C(=O)C(=O)Br | 27 |
| N=C/C(SSN)=C(\O)C(=O)Br | 40 |

| isomer | energy |
|---|---|
| C=NC(C)(CC)N(C)C=O | 0 |
| C/N=C(/C)C(C)O/C=N/C | 47 |
| C=N[C@]1(C)[C@@H](C)OCN1C | 61 |
| C=COCN(C)/C(C)=N/C | 83 |
| C=NCOC(C)/C(C)=N/C | 90 |
| C=CC(C)(N=C)N(C)CO | 123 |

| isomer | energy |
|---|---|
| OC1(F)CCOC=C1Br | 0 |
| O=COCC/C(F)=C/Br | 22 |
| OC1OCCC(F)=C1Br | 31 |
| O=CCC(F)/C(Br)=C/O | 49 |
| O=C/C(Br)=C(/F)CCO | 60 |
| C=C/C(F)=C(/Br)C(O)O | 76 |
| F[C@H]1CCO[C@@H]2O[C@@]21Br | 82 |
| O[C@]1(Br)[C@@H]2OCC[C@@]21F | 130 |

| isomer | energy |
|---|---|
| CC(=O)OC1(O)CCCO1 | 0 |
| C=CCC(O)(O)OC(C)=O | 31 |
| C=CCC(O)(O)OC(=C)O | 153 |

| isomer | energy |
|---|---|
| C[C@H](S)[C@@H]1C(=N)SC[C@H]1S | 0 |
| C[C@H](S)[C@H](C#N)[C@H](S)CS | 34 |
| C[C@@H]1SC(=N)[C@@H]1[C@H](S)CS | 45 |
| C[C@H](S)[C@@H]1[C]NS[C@@H]1CS | 199 |

| isomer | energy |
|---|---|
| C=C(F)C(=O)N(N)CCO | 0 |
| C=C(F)C(=O)OCCNN | 13 |
| C=C(F)C1(O)OCCN1N | 28 |
| C=CN(N)C(O)(O)C(=C)F | 43 |
| C=C(F)C1(O)OC[CH-]N1[NH3+] | 310 |